Reactions found by calculation (gas phase, no zero-point energy; reactants and products apart; closed-shell steps only; machine-learned potential)

CCCC[CH2:1]C(C)=[O:2]>>CCCC/[CH:1]=C(\C)[OH:2]
broken C1–H3; formed O2–H3
barrier 69.4 ± 0.3 kcal/mol; energy change 12.2 ± 0.3 kcal/mol

CCCC[CH2:1][C:2](=O)[CH3:3]>>CCCC[CH3:1].O=[C:2]=[CH2:3]
broken C1–C2, C3–H4; formed C1–H4
barrier 93.0 ± 0.3 kcal/mol; energy change 28.2 ± 0.3 kcal/mol

CCCC[CH2:1][C:2](=O)[CH3:3]>>CCCC[CH:1]=[C:2]=O.[CH4:3]
broken C1–H4, C2–C3; formed C3–H4
barrier 93.2 ± 0.3 kcal/mol; energy change 26.7 ± 0.3 kcal/mol

CC/C(=N/N)[NH2:3].O1[CH2:1][SiH2:2]1>>CC/C(=N/N)[NH:3][SiH2:2]O[CH3:1]
broken C1–Si2, N3–H4; formed C1–H4, Si2–N3
barrier 17.1 ± 0.6 kcal/mol; energy change -58.9 ± 0.6 kcal/mol

C1O[SiH2:1]1.CC/C(=N/N)[NH2:2]>>CC/C(=N/N)[NH:2][SiH:1]1CO1.[H:3][H:4]
broken Si1–H3, N2–H4; formed Si1–N2, H3–H4
barrier 33.8 ± 0.7 kcal/mol; energy change -11.6 ± 0.6 kcal/mol

C1O[SiH2:1]1.CC/[C:2](=N/N)[NH2:3]>>C1O[SiH:1]1[NH2:3].CC/[CH:2]=N/N
broken Si1–H4, C2–N3; formed Si1–N3, H4–C2
barrier 33.9 ± 0.6 kcal/mol; energy change -20.9 ± 0.6 kcal/mol

N/N=C(\N)C[CH3:3].[SiH2]1[CH2:1][O:2]1>>N/N=C(\N)C[CH2:3][CH2:1][SiH2][OH:2]
broken C1–O2, C3–H4; formed C1–C3, O2–H4
barrier 53.5 ± 0.6 kcal/mol; energy change -57.0 ± 0.6 kcal/mol

CC1=C(F)[C@@H:1](O)[C@H:2]1N>>CC(/C(F)=[CH:1]\O)=[CH:2]\N
broken C1–C2
barrier 33.3 ± 0.6 kcal/mol; energy change -5.0 ± 0.6 kcal/mol

C[C:1]1=[C:2](F)[C@@H]([OH:3])[C@H]1N>>C[C@H:1]1[C@H](N)[C@H]2[C@:2]1(F)[O:3]2
broken O3–H4; formed C1–H4, C2–O3
barrier 76.2 ± 0.6 kcal/mol; energy change 14.0 ± 0.6 kcal/mol

CC1=[C:1]([OH:2])[CH:3](C)COC1>>CC(COC[CH2:3]C)=[C:1]=[O:2]
broken C1–C3, O2–H4; formed C3–H4
barrier 90.5 ± 0.4 kcal/mol; energy change 16.8 ± 0.4 kcal/mol

C[C@]1([C@:1](C)([NH2:2])[OH:3])CCS1>>CC1([C:1](C)=[O:3])CCS1.[NH3:2]
broken C1–N2, O3–H4; formed N2–H4
barrier 40.4 ± 0.7 kcal/mol; energy change 7.1 ± 0.6 kcal/mol

C[C@]1([C@:1](C)([NH2:2])[OH:3])CCS1>>CC1([C:1](C)=[NH:2])CCS1.[OH2:3]
broken C1–O3, N2–H4; formed O3–H4
barrier 52.4 ± 0.6 kcal/mol; energy change 10.9 ± 0.6 kcal/mol

CC(C)[S:1][S:2][C:3](=O)[OH:4]>>CC(C)[SH:1]=[S:2].O=[C:3]=[O:4]
broken S2–C3, O4–H5; formed S1–H5
barrier 23.6 ± 0.6 kcal/mol; energy change 14.2 ± 0.6 kcal/mol

C[CH:1](C)[S:2][S:3]C(O)=[O:4]>>C[C:1](C)=[S:2].OC(=[S:3])[OH:4]
broken C1–H5, S2–S3; formed O4–H5
barrier 53.8 ± 0.6 kcal/mol; energy change 28.6 ± 0.6 kcal/mol

C[CH:1]([CH3:2])[S:3]SC(=O)O>>C[CH:1]=[CH2:2].O=C(O)S[SH:3]
broken C1–S3, C2–H4; formed S3–H4
barrier 61.1 ± 0.6 kcal/mol; energy change 28.2 ± 0.6 kcal/mol

N1NC1[CH:2]([CH3:1])[Cl:3]>>N1NC1[CH:2]=[CH2:1].[ClH:3]
broken C1–H4, C2–Cl3; formed Cl3–H4
barrier 61.4 ± 0.4 kcal/mol; energy change 22.2 ± 0.4 kcal/mol

C[CH:1]([Cl:2])[CH:3]1NN1>>C[CH:1]=[C:3]1NN1.[ClH:2]
broken C1–Cl2, C3–H4; formed Cl2–H4
barrier 73.2 ± 0.4 kcal/mol; energy change 26.3 ± 0.4 kcal/mol

N1NC1[CH:2]([CH3:1])[Cl:3]>>N1NC1[CH2:2][CH2:1][Cl:3]
broken C1–H4, C2–Cl3; formed C1–Cl3, C2–H4
barrier 80.6 ± 0.4 kcal/mol; energy change 1.0 ± 0.4 kcal/mol

C/C=C(\CC)C[O:1][CH2:2][OH:3]>>C/C=C(\CC)C[OH:1].[CH2:2]=[O:3]
broken O1–C2, O3–H4; formed O1–H4
barrier 49.1 ± 0.4 kcal/mol; energy change 17.4 ± 0.4 kcal/mol

CC/[C:2](COC[OH:3])=[CH:1]\C>>CC[C@@H:2]1COC[O:3][C@H:1]1C
broken O3–H4; formed C1–O3, C2–H4
barrier 68.6 ± 0.4 kcal/mol; energy change -12.3 ± 0.4 kcal/mol